Calculated reactions, lowest barriers found (gas phase, no zero-point energy; products apart; machine-learned potential)

reaction, barrier, reaction energy (kcal/mol)
C=CCC(CC)NC>>C=CC.CC/C=N/C,47 ± 1,15 ± 1
C=CCC(CC)NC>>C=C/C=C/CC.CN,61 ± 1,14 ± 1
C=CCC(CC)NC>>C/C=C/NC.C=CC,61 ± 1,20 ± 1
C=CCC(CC)NC>>CCC(NC)C1CC1,76 ± 2,5 ± 1
C=CCC(CC)NC>>CCC1CCCN1C,96 ± 1,-15 ± 1